Lowest calculated barriers found (electronic energies, gas phase; reactants and products apart; closed-shell steps only)

Start: CC(C)C1SC=C1O

| product | reaction energy (kcal/mol) | barrier (kcal/mol) | kind |
|---|---|---|---|
| CC(C)/C=C(\O)C=S | -11 ± 1 | 27 ± 1 | ring opening |
| C=CC.OC1=CSC1 | 28 ± 1 | 63 ± 1 | loss of propene |
| CC(C)C1SCC1=O | -15 ± 1 | 65 ± 1 |  |
| CC(C)CSC=C=O | -6 ± 1 | 81 ± 1 |  |


Start: C#C[C@]1(O)CS[C@H](F)C1=N

| product | reaction energy (kcal/mol) | barrier (kcal/mol) | kind |
|---|---|---|---|
| N=C1C(=C=CO)CSC1F | -6 ± 1 | 67 ± 1 | [1,3] shift of a group |
| C#CC1(O)C[S+]2[C-](F)C21N | 51 ± 1 | 72 ± 1 |  |
| C=C1N=C2[C@@H](F)SC[C@@]12O | 3 ± 1 | 93 ± 1 |  |


Start: NC(=O)/C=C\Cl.O=C1CN=C1Br

| product | reaction energy (kcal/mol) | barrier (kcal/mol) | kind |
|---|---|---|---|
| N=C(/C=C\Cl)OC1(O)CN=C1Br | 2 ± 1 | 15 ± 1 | addition |
| NC(=C=CCl)OC1(O)CN=C1Br | 28 ± 1 | 38 ± 1 | addition |
| NC(=O)[C@H](CCl)[C@@]1(Br)N=CC1=O | -23 ± 1 | 41 ± 1 | addition |
| O=C(/C=C\Cl)NC1(O)CN=C1Br | -13 ± 1 | 41 ± 1 | addition |
| NC(O)(/C=C\Cl)OC1=CN=C1Br | 49 ± 1 | 59 ± 1 | addition |


Start: C/C=C(\C=C\OCP)CO

| product | reaction energy (kcal/mol) | barrier (kcal/mol) | kind |
|---|---|---|---|
| C/C=C(/CO)CC=O.C=P | 10 ± 1 | 43 ± 1 |  |


Start: CC1CC=C1O.NC(=S)C(=O)S

| product | reaction energy (kcal/mol) | barrier (kcal/mol) | kind |
|---|---|---|---|
| CC1CCC1=O.NC(=S)C(=O)S | -15 ± 1 | 15 ± 1 |  |


Start: CC(O)CC(=O)N/C=C/N

| product | reaction energy (kcal/mol) | barrier (kcal/mol) | kind |
|---|---|---|---|
| C[C@H](O)CC1=[NH+][CH-][C@H](N)O1 | 49 ± 1 | 52 ± 1 | ring closure (ring of 5) |
| CC1CC(=O)O1.N/C=C/N | 28 ± 1 | 60 ± 1 |  |
| CC(O)CC(=O)NCC=N | -4 ± 1 | 68 ± 1 | [1,3] hydrogen shift |
| C[C@H](O)CC1=NC[C@@H](N)O1 | 0 ± 1 | 68 ± 1 |  |
| C[C@H](O)C[C@@H]1N=C[C@@H](N)O1 | 9 ± 1 | 71 ± 1 |  |
| C[C@H](O)CC1=NC[C@H](N)O1 | -3 ± 1 | 72 ± 1 |  |
| C=CCC(=O)N/C=C/N.O | 19 ± 1 | 74 ± 1 | loss of water |
| CC(O)CC(=O)/N=C/CN | 10 ± 1 | 75 ± 1 | [1,3] hydrogen shift |
| CC(C)O.N/C=C/N=C=O | 20 ± 1 | 88 ± 1 |  |
| C.N/C=C/NC(=O)CC=O | 15 ± 1 | 90 ± 1 | loss of methane |
| CC(=O)N/C=C/N.CC=O | 17 ± 1 | 92 ± 1 | loss of acetaldehyde |


Start: OC1=C2C[C@H](F)[C@@H](C1)S2

| product | reaction energy (kcal/mol) | barrier (kcal/mol) | kind |
|---|---|---|---|
| C=C1S[C@@H]2C[C@@]1(O)[C@@H]2F | -27 ± 1 | 41 ± 2 | [1,3] shift of a group |


Start: CC(=O)C(=O)S.CC(=O)NS

| product | reaction energy (kcal/mol) | barrier (kcal/mol) | kind |
|---|---|---|---|
| CC(=O)N(S)C(C)=O.O=CS | 2 ± 1 | 68 ± 1 |  |